Loss of methanethiol: 6 computed examples (electronic energies, gas phase; products apart; closed-shell steps only; machine-learned potential, ±0.6 kcal/mol)

barrier, reaction energy in kcal/mol
COCNCSC | C=NCOC.CS | 52.4 | +20.1
CSC(=O)CN | CS.NC=C=O | 65.8 | +40.7
C=C(SC)C(C)(O)CBr | C#CC(C)(O)CBr.CS | 87.1 | +39.9
CSC(C)(C)CC(C)(O)O | CC(C)=CC(C)(O)O.CS | 71.0 | +24.4
CSC(=O)CCC(=O)O | CS.O=C1CCC(=O)O1 | 50.7 | +13.9
CSC(O)(Cl)NO | CS.O/N=C(/O)Cl | 58.4 | +12.5